Substituent effects on [R]C=CC=O with formonitrile oxide ([3+2] cycloaddition), calculated (electronic energies, gas phase; relative to separate molecules; lowest routes found; from a machine-learned potential, ±0.03 eV)

R = propargyl: C#CC/C=C/C=O.C#[N+][O-] → C#CC[C@@H]1ON=C[C@H]1C=O

R,barrier relative to R = H / eV,reaction energy / eV
propargyl,-0.06,-1.85
isopropenyl,0.05,-1.57
cyclobutyl,0.00,-1.77
difluoromethyl,-0.15,-1.82
2-hydroxyethyl,-0.05,-1.81
carboxy,-0.16,-1.61
chloromethyl,-0.12,-1.79
hydroxy,-0.02,-1.81
oxiranyl,-0.08,-1.72
H,0.00,-1.73
(R = H: 0.58 eV)